Calculated reactions, lowest barriers found (gas phase, no zero-point energy; products apart; closed-shell steps only; from a machine-learned potential, ±0.03 eV)

reaction, reaction energy, barrier (eV)
C=CN(C)/C=C\CC(C)NC>>C=CCN(C)C=C.C=CNC,1.04,2.90
C=CN(C)/C=C\CC(C)NC>>C=CN(C)[C@@H]1CC[C@H](C)N1C,-0.74,3.06
C=CN(C)/C=C\CC(C)NC>>C/C=N\C.C=CN(C)/C=C\C,0.83,4.41